Calculated barriers for different R in [R]C=CC with hydrogen chloride (addition) (gas phase, no zero-point energy; relative to separate molecules; lowest routes found; machine-learned potential, ±0.5 kcal/mol)

R = benzyl: C/C=C\Cc1ccccc1.Cl → CCC(Cl)Cc1ccccc1

barrier relative to R = H, reaction energy (kcal/mol)
- benzyl  -6.3  -21.2
- fluoro  -2.6  -20.1
- 2-hydroxyethyl  -2.5  -20.0
- H  0.0  -18.9
- bromo  1.6  -16.7
- difluoromethyl  2.7  -19.5
- carboxy  6.6  -14.4
- trifluoromethyl  7.8  -18.6
(R = H: 41.8 kcal/mol)